Calculated reactions, lowest barriers found (gas phase, electronic energies; products apart; from a machine-learned potential)

Start: C[C@@]1(/C=C/F)C[C@@H]1S

| product | barrier (kcal/mol) | reaction energy (kcal/mol) |
|---|---|---|
| C/C(=C\CF)CC=S | 36.4 ± 0.6 | -6.1 ± 0.6 |
| C[C@]12C[C@@H](F)S[C@H]1C2 | 54.4 ± 2.1 | -16.3 ± 0.6 |
| CC(C)(C=S)/C=C/F | 61.5 ± 0.6 | -6.4 ± 0.6 |


Start: C=N/C(=C/O)C(C)(C)Br

| product | barrier (kcal/mol) | reaction energy (kcal/mol) |
|---|---|---|
| Br.C=NC(C=O)=C(C)C | 18.8 ± 0.7 | 9.5 ± 0.7 |
| C=NC(C=O)C(C)(C)Br | 65.1 ± 0.6 | -6.3 ± 0.6 |
| C.C=N/C(C=O)=C(\C)Br | 73.3 ± 0.6 | 12.3 ± 0.6 |